Isomers by computed energy, kJ/mol (gas phase, electronic energies; best shapes found; from a machine-learned potential, ±2 kJ/mol)

C#CCCN=C=O < C=C=CC(=O)N=C < C#C/C=C(\O)N=C < C#C/C=C(/[O-])[NH+]=C
0, 55, 90, 150

[O-]CC(Cl)C(F)F < OC[C-](Cl)C(F)F < OCC(Cl)[C-](F)F
0, 46, 85

OC1=C(PCl)SCS1 < O=C=C(PCl)SCS < O=C/C(=P/Cl)SCS < [O-]C1=C(PCl)[SH+]CS1 < O=C(Cl)C(=P)SCS
0, 25, 27, 84, 85

C=C/C(=N\N)C(C)S < C/C=C(\N=N)C(C)S < C[C@@H]1NN=C1[C@@H](C)S
0, 15, 31

C=C/C(C#CBr)=C/C < CC1CC=C1C#CBr < C=CCC=C=C=CBr < BrC#C[C@@]12CC[C@@H]1C2 < CC1CC=C=C=C1Br ≈ C[C@@]12C[C@@H]1C2=C=CBr
0, 42, 43, 74, 120, 120

CCNCNC=S < CCN1CNCS1 < C=NCN(S)CC < C=NC[NH+]([S-])CC
0, 43, 104, 140